Substituent effects on [R]C1C=CCC1 with ethanol (addition), calculated (gas phase, electronic energies; relative to separate molecules; closed-shell steps only; lowest routes found; machine-learned potential)

R = bromo: BrC1C=CCC1.CCO → CCO[C@H]1CC[C@@H](Br)C1

| R | barrier (eV) | reaction energy (eV) |
|---|---|---|
| ethyl | 2.25 ± 0.02 | -0.68 ± 0.02 |
| trifluoromethyl | 2.27 ± 0.04 | -0.68 ± 0.04 |
| acetoxy | 2.21 ± 0.02 | -0.72 ± 0.02 |
| 4-pyridyl | 2.44 ± 0.04 | -0.67 ± 0.04 |
| methylthio | 2.32 ± 0.03 | -0.65 ± 0.03 |
| bromo | 2.30 ± 0.03 | -0.61 ± 0.03 |